Computed reactant, transition state and product (gas phase, electronic energies; machine-learned potential, ±0.8 kcal/mol)

O=S([O-])Cc1ccc(C(F)(F)F)cc1 → [O-]/S(O)=C/c1ccc(C(F)(F)F)cc1 ([1,3] hydrogen shift)

Start (Å)
C 0.61 1.37 1.99
S 0.81 3.15 1.34
O 1.24 3.82 2.60
O 1.93 2.95 0.38
C 0.22 0.43 0.93
C -1.11 -0.01 0.80
C -1.49 -0.85 -0.24
C -0.55 -1.27 -1.17
C -0.97 -2.14 -2.30
F -1.88 -3.06 -1.92
F 0.05 -2.81 -2.85
F -1.55 -1.46 -3.30
C 0.77 -0.83 -1.07
C 1.15 0.01 -0.03
H 1.61 1.20 2.38
H -0.12 1.43 2.80
H -1.84 0.31 1.52
H -2.51 -1.18 -0.32
H 1.50 -1.14 -1.80
H 2.16 0.39 0.03

Saddle point (Å), 40 kcal/mol above the start
C 0.59 1.45 1.87
S 1.52 2.93 1.43
O 1.31 3.87 2.54
O 2.84 2.06 1.65
C 0.14 0.58 0.80
C -0.99 -0.25 0.97
C -1.41 -1.14 -0.00
C -0.71 -1.24 -1.21
C -1.17 -2.15 -2.29
F -2.04 -3.08 -1.86
F -0.15 -2.81 -2.87
F -1.80 -1.50 -3.29
C 0.40 -0.42 -1.41
C 0.82 0.46 -0.43
H 2.00 1.26 2.11
H -0.15 1.66 2.64
H -1.55 -0.18 1.90
H -2.28 -1.76 0.17
H 0.95 -0.49 -2.34
H 1.71 1.06 -0.60

Product (Å), +22 kcal/mol from the start
C 0.41 1.56 1.77
S 1.55 2.80 1.51
O 1.43 3.71 2.68
O 3.00 1.96 1.71
C 0.05 0.64 0.77
C -1.08 -0.21 0.93
C -1.48 -1.11 -0.03
C -0.77 -1.23 -1.23
C -1.22 -2.14 -2.31
F -2.09 -3.07 -1.88
F -0.20 -2.80 -2.90
F -1.85 -1.50 -3.33
C 0.35 -0.41 -1.43
C 0.76 0.48 -0.46
H 2.77 1.24 2.31
H -0.17 1.68 2.67
H -1.65 -0.14 1.85
H -2.35 -1.73 0.14
H 0.92 -0.50 -2.34
H 1.65 1.07 -0.63

Bond lengths, start to saddle to product (Å; atoms in order): C1–H15 1.09, 1.44, 2.44; O4–H15 2.68, 1.24, 0.97


C=CC(=C)C(=C)C(=C)N → C=CC1=C(C(=C)N)CC1 (ring closure (ring of 4))

Start (Å)
C -1.08 2.02 -0.97
C -0.30 1.18 -1.67
C 0.12 -0.14 -1.21
C 0.85 -0.93 -2.01
C -0.29 -0.60 0.15
C -1.37 -1.39 0.27
C 0.50 -0.17 1.31
C 1.48 0.74 1.21
N 0.11 -0.72 2.55
H -1.36 2.98 -1.38
H -1.45 1.76 0.01
H 0.05 1.47 -2.65
H 1.13 -0.61 -3.00
H 1.17 -1.91 -1.69
H -1.92 -1.70 -0.61
H -1.74 -1.72 1.23
H 1.70 1.21 0.27
H 2.06 1.03 2.08
H 0.77 -0.51 3.28
H -0.04 -1.72 2.50

Saddle point (Å), 42 kcal/mol above the start
C -0.56 2.36 -0.95
C -0.03 1.35 -1.65
C 0.08 -0.02 -1.17
C 0.19 -1.19 -1.99
C -0.09 -0.56 0.11
C -0.60 -1.87 -0.14
C 0.31 -0.03 1.42
C 1.44 0.67 1.58
N -0.58 -0.30 2.46
H -0.61 3.36 -1.35
H -0.94 2.20 0.05
H 0.34 1.54 -2.65
H -0.21 -1.22 -3.00
H 1.00 -1.88 -1.79
H -1.53 -1.97 -0.68
H -0.33 -2.72 0.48
H 2.08 0.88 0.73
H 1.73 1.07 2.54
H -0.17 -0.30 3.38
H -1.17 -1.10 2.31

Product (Å), +7 kcal/mol from the start
C 0.40 2.49 -1.18
C 0.48 1.27 -1.73
C 0.12 0.01 -1.11
C -0.18 -1.31 -1.79
C -0.11 -0.48 0.13
C -0.48 -1.86 -0.37
C -0.04 -0.01 1.51
C 0.79 0.98 1.91
N -0.92 -0.66 2.38
H 0.65 3.37 -1.74
H 0.07 2.62 -0.15
H 0.79 1.20 -2.77
H -1.02 -1.30 -2.48
H 0.68 -1.78 -2.28
H -1.52 -2.15 -0.22
H 0.17 -2.67 -0.04
H 1.43 1.48 1.20
H 0.84 1.27 2.95
H -0.67 -0.58 3.35
H -1.11 -1.62 2.12

Bond lengths, start to saddle to product (Å; atoms in order): C4–C6 3.21, 2.12, 1.56